Easiest reactions found, calculated (gas phase, no zero-point energy; products apart; ±0.6 kcal/mol)

**C=C[C@@H](C)[Si@H](O)CCC**

| product | reaction energy (kcal/mol) | barrier (kcal/mol) | kind |
|---|---|---|---|
| C/C=C/C.CCC[SiH]=O | 39.4 | 40.3 |  |
| C=CC(C)[SiH]=O.CCC | 41.8 | 68.1 |  |
| C[C@@H]1CCCCC[Si@H]1O | -14.1 | 99.1 |  |
| C[C@@H]1CC[C@@H](C)[Si@H](O)C1 | -19.6 | 99.7 |  |